Calculated reactions, lowest barriers found (gas phase, electronic energies; products apart; closed-shell steps only; ±0.8 kcal/mol)

reaction, barrier, reaction energy (kcal/mol)
COc1ccc(C(=O)N=[N+]=[N-])cc1>>COc1ccc(N=C=O)cc1.N#N,32,-51
COc1ccc(C(=O)N=[N+]=[N-])cc1>>COC1=CC(N=[N+]=[N-])C(=C=O)C=C1,57,49
OCCc1ccc(CF)cc1>>C=C1C=CC(CF)=CC1.C=O,62,50
OCCc1ccc(CF)cc1>>FCC1=C[C@H]2OCC[C@@H]2C=C1,89,30
COP(=O)(OC)c1ccc(C(=O)O)cc1>>COP(=O)(OC)c1ccccc1.O=C=O,77,-3
CC(=O)Nc1ccc(CO)cc1>>C=C=O.Nc1ccc(CO)cc1,78,38
CC(=O)Nc1ccc(CO)cc1>>C.O=C=Nc1ccc(CO)cc1,84,17
CC(=O)Nc1ccc(CO)cc1>>C=O.CC(=O)Nc1ccccc1,89,20
Nc1ccc(-c2ccc(CF)cc2)cc1>>N=C1C=CC(c2ccc(CF)cc2)=CC1,81,28
CCc1ccc(O)cc1>>CCC1=CCC(=O)C=C1,73,18
CCc1ccc(O)cc1>>CCC1=CCC(O)=C=C1,109,71